Easiest calculated reactions found for Cc1ccccn1, by partner (gas phase, no zero-point energy; relative to separate molecules; closed-shell steps only; from a machine-learned potential, ±0.7 kcal/mol)

| partner | products | barrier (kcal/mol) | reaction energy (kcal/mol) |
|---|---|---|---|
| methylborane | CBC1C=NC(C)=CC1 | 14.1 | -0.8 |
| hydrazoic acid | Cc1cccc[n+]1[N-]N=N | 29.2 | 26.1 |
| 2-methoxybutadiene | C=C(OC)[C@@H]1C[C@@]2(C)C=C[C@@H]1C=N2 | 29.9 | -2.8 |
| N,N-dimethylvinylamine | CN(C)[C@@H]1C[C@]2(C)C=C[C@H]1C=N2 | 31.1 | 0.9 |
| hydroxylamine | CC1(NO)C=CCC=N1 | 44.9 | 12.0 |